Isomers by computed energy, kJ/mol (gas phase, electronic energies; best shapes found)

CC[C@@H](OC=O)[C@H](C)O < CC[C@H]1O[C@H](O)C[C@@H]1O < CC[C@@H](O)[C@@H](O)CC=O ≈ CC/C=C(\O)CC(O)O < CCCOC(O)CC=O ≈ C/C=C/C(O)CC(O)O
0, 15 ± 2, 40 ± 2, 40 ± 2, 67 ± 2, 67 ± 2

C[C@H]1CCSC[C@@H]1Cl < C=C(C)C(Cl)CSC < C=C(C)[CH-]C[S+](C)Cl
0, 91 ± 2, 310 ± 9

C[C@H]1NCC=N[C@@H]1N < CC(C=N)NCC=N < C=CC(N)/N=C\CN < C[C-]1NCC=NC1[NH3+]
0, 57 ± 2, 92 ± 2, 303 ± 2

O=C1CCC/C1=C/F < OC1=CCC/C1=C/F < C=CC/C(C=O)=C/F < C=CCC(=C=O)CF
0, 27 ± 2, 85 ± 2, 90 ± 2